Addition, calculated (electronic energies, gas phase; relative to separate molecules; closed-shell steps only)

barrier, reaction energy in kJ/mol
N#CC1CCS1.NC1CC=NC1 | N[C@@H]1C=N[C@@H](/N=C/[C@H]2CCS2)C1 | 169 ± 4 | -21 ± 4
C=C(C)/C=N\Cl.N/C(=C/F)CS | C/C(=C\[N-]Cl)CC(F)C(=[NH2+])CS | 85 ± 4 | 59 ± 9
CC(=S)SSN.OC1=COCC1 | C[C@@](S)(SSN)[C@H]1OCCC1=O | 44 ± 4 | -127 ± 4
C/N=C(/N)O.C=C=CC1SS1 | C=NC(N)(O)/C(C)=C\C1SS1 | 197 ± 3 | -87 ± 3
CC(Br)/C=C\O.FC1=C[C@@H]2O[C@H]12 | C[C@H](Br)/C=C\O[C@@]1(F)C[C@@H]2O[C@@H]21 | 161 ± 4 | -159 ± 4
C=NBC(C)=O.Nc1n[nH]cc1O | C=NB[C@@](C)(O)[C@@H]1NN=C(N)C1=O | 54 ± 4 | -48 ± 4
C#CC(O)O.CC1(CO)BC1 | CC1(CO/C=C\C(O)O)BC1 | 297 ± 3 | -141 ± 3
CC(O)/C=C\F.CC1=CNC1=S | C[C@@H](O)C[C@H](F)[C@]1(C)C=NC1=S | 143 ± 4 | -126 ± 4
C[SiH2]C(F)=S.O=C/N=C1/CS1 | C[Si@@H](O/C=N\[C@H]1CS1)C(F)=S | 75 ± 3 | -203 ± 3
C/C(F)=C\SS.NC(N)=C=C=O | CC(F)(CSS)C(=C=O)C(=N)N | 68 ± 4 | -131 ± 4